Calculated reaction energies (gas phase, no zero-point energy; products apart; machine-learned potential, ±0.5 kcal/mol)

reactant: C=C(C)CC(=S)Br
product: Br.C=C(C)C=C=S
reaction energy: 19 kcal/mol

reactant: C=C(C)CC(=S)Br
product: C=C1CC(S)(Br)C1
reaction energy: 11 kcal/mol

reactant: C=C(C)CC(=S)Br
product: C=C(C)/C=C(/S)Br
reaction energy: 6 kcal/mol

reactant: C=C(C)CC(=S)Br
product: C=C1CSC(Br)C1
reaction energy: -12 kcal/mol

reactant: C=C(C)CC(=S)Br
product: C#CC.C=C(S)Br
reaction energy: 44 kcal/mol

reactant: C=C(C)CC(=S)Br
product: C=C(S)Br.C=C=C
reaction energy: 45 kcal/mol

reactant: COC(N)(CCl)OC(C)=N
product: CC(N)=O.COC(=N)CCl
reaction energy: -5 kcal/mol

reactant: COC(N)(CCl)OC(C)=N
product: CC(=N)N.COC(=O)CCl
reaction energy: -2 kcal/mol

reactant: COC(N)(CCl)OC(C)=N
product: COC(C)=N.NC(=O)CCl
reaction energy: -6 kcal/mol